Loss of acetic acid: 10 computed examples (gas phase, electronic energies; closed-shell steps only; from a machine-learned potential, ±2 kJ/mol)

barrier in kJ/mol
B/C(=C\P)OC(C)=O>>BC#CP.CC(=O)O  159
C[C@@H](F)[C@H](C)O[C@@](C)(O)Cl>>CC(=O)O.C[C@@H](F)[C@H](C)Cl  227
CC(=O)OC(=O)CC(F)F>>CC(=O)O.O=C=CC(F)F  164
CC(=O)OC(=O)CC=O>>CC(=O)O.O=C=CC=O  128
CC(=O)Oc1ccccc1>>CC(=O)O.c1ccccc#1  313
CSC(C)(C)CC(C)(O)O>>CC(=O)O.CSC(C)(C)C  346
CC(=O)OC(=O)CBr>>CC(=O)O.O=C=CBr  164
CC(O)ON=C=S>>CC(=O)O.N#CS  115
CC(=O)OC(=O)CC(C)C>>CC(=O)O.CC(C)C=C=O  165
CC(=O)O/C=C/CC(=O)O>>C#CCC(=O)O.CC(=O)O  251